Ring opening: 6 computed examples (gas phase, electronic energies; ±0.6 kcal/mol)

(barrier; kcal/mol)
C=C=C(N)[C@H](C)[C@@]1(O)NS1 | C=C=C(N)C(C)/C(O)=[NH+]/[S-] | 20.7
CC1=C=C(C#N)NC=N1 | C/C(C#CC#N)=N/C=N | 24.8
C[C@H](F)C1=N[C@@H](C)[C@@H]1O[SiH3] | C/C=N/C(=C/O[SiH3])C(C)F | 28.8
CCC1(N)CC=N1 | C=C/N=C(\N)CC | 36.5
CCC1=C(C(=O)O)C(C)C1 | C=C(CC)/C(=C\C)C(=O)O | 39.3
C#C[C@]1(C)[C@@H](C)N1N | C#C[C-](C)/[N+](N)=C\C | 42.1